Loss of hydrogen fluoride, calculated reaction energy (gas phase, electronic energies; products apart; closed-shell steps only; ±0.6 kcal/mol)

reaction energy in kcal/mol
CC1(F)C(=N)N=C1C=O | C=C1C(=N)N=C1C=O.F | 13.0
C=C(C)C(=S)[C@H](C)[C@H](O)F | C=C(C)C(=S)C(C)C=O.F | 9.4
C=C1[C@H](C)C(=N)NC[C@]1(F)Br | C=C1C(Br)=CNC(=N)C1C.F | 2.6
C[C@]1(F)N=C[C@H]1CO | C=C1N=CC1CO.F | 20.8
N/C(Cl)=C1/CC1CF | C=C1C/C1=C(/N)Cl.F | 20.5
O=C[C@H](O)[C@@H](O)F | F.O=C/C(O)=C/O | 6.8
CC(OS(C)(=O)=O)C(F)(F)F | CC(OS(C)(=O)=O)=C(F)F.F | 37.1
C/C(F)=C/PC(F)=S | C/C(F)=C/P=C=S.F | 8.3
NCC1(F)CO1 | F.N/C=C1/CO1 | 27.1
CC(F)=C=C=C(C)[SiH3] | C=C=C=C=C(C)[SiH3].F | 21.7